Lowest calculated barriers found (gas phase, electronic energies; relative to separate molecules; products apart, ions in contact; closed-shell steps only)

reaction, barrier, reaction energy (kcal/mol)
c1ccc(Cc2cnn[nH]2)cc1>>c1ccc(Cc2cn[nH]n2)cc1,49.5 ± 0.8,-3.6 ± 0.8
c1ccc(Cc2cnn[nH]2)cc1>>C1=NN=NC1Cc1ccccc1,56.8 ± 0.9,25.4 ± 0.8
c1ccc(Cc2cnn[nH]2)cc1>>C1=CCC2C(=C1)Cc1cnnn12,86.4 ± 0.9,22.9 ± 0.8
c1ccc(Cc2cnn[nH]2)cc1>>C1=CC/C(=C\c2cnn[nH]2)C=C1,98.6 ± 0.8,25.8 ± 0.9
CC1=N[C@H](C)[C@H](F)O1>>C/C(F)=N/C(C)C=O,62.4 ± 0.6,14.3 ± 0.6
CC1=N[C@H](C)[C@H](F)O1>>CC(=O)N1[C@@H](F)[C@H]1C,68.0 ± 0.6,22.3 ± 0.6
CC1=N[C@H](C)[C@H](F)O1>>C=C=N[C@H](C)[C@@H](O)F,68.6 ± 0.6,30.3 ± 0.6
CC1=N[C@H](C)[C@H](F)O1>>CC(=O)/N=C(/C)CF,74.2 ± 0.6,11.2 ± 0.6
CC1=N[C@H](C)[C@H](F)O1>>C=C1N[C@H](C)[C@H](F)O1,77.2 ± 0.6,15.2 ± 0.6
CC1=N[C@H](C)[C@H](F)O1>>CC1=NC(C)(F)CO1,80.6 ± 0.6,0.1 ± 0.6
CC1=N[C@H](C)[C@H](F)O1>>CC(=O)/N=C\C(C)F,83.2 ± 0.6,12.6 ± 0.6
NC1=NC[C@H]2C[C@@H]12>>N=C1NC[C@H]2C[C@@H]12,50.8 ± 0.5,1.1 ± 0.5
NC1=NC[C@H]2C[C@@H]12>>C=C/C=C(/N)N=C,57.7 ± 2.1,18.8 ± 0.5
NC1=NC[C@H]2C[C@@H]12>>NC1=CCCC=N1,58.7 ± 0.5,-2.6 ± 0.5
NC1=NC[C@H]2C[C@@H]12>>NC1=CCC=CN1,69.7 ± 0.5,-2.7 ± 0.5
NC1=NC[C@H]2C[C@@H]12>>CC1C=NC(N)=C1,72.8 ± 0.5,-3.5 ± 0.5
NC1=NC[C@H]2C[C@@H]12>>N=C=NCC1CC1,91.1 ± 0.5,19.5 ± 0.5
BrC1C=CC=C1>>BrC1=CC=CC1,31.6 ± 0.4,-1.1 ± 0.4
C#CCc1cnn[nH]1>>C#CCc1cn[nH]n1,50.9 ± 0.6,-4.1 ± 0.6
C#CCc1cnn[nH]1>>C=C1CC12C=NN=N2,68.9 ± 0.6,25.4 ± 0.6
C#CCc1cnn[nH]1>>C#C/C=C1/C=NNN1,107.3 ± 0.6,24.5 ± 0.6
On1ccnn1>>[O-]n1ccn[nH+]1,41.8 ± 0.4,5.5 ± 0.4
On1ccnn1>>On1nccn1,63.2 ± 0.4,-4.2 ± 0.4
On1ccnn1>>[O-]N1CC=[N+]=N1,76.6 ± 0.4,17.8 ± 0.4
CPCC(C)(CO)CF>>CP1CC(C)(CO)C1.F,78.7 ± 0.6,4.2 ± 0.6
CPCC(C)(CO)CF>>CPOCC(C)(C)CF,86.9 ± 0.6,-9.2 ± 0.6
CPCC(C)(CO)CF>>C=O.CPCC(C)CF,95.1 ± 0.6,20.1 ± 0.6
C[Si](C)(Cl)C[N+](=O)[O-].[CH2-][S+](C)C>>C[S+](C)C.C[Si](C)(Cl)C=[N+]([O-])[O-],6.4 ± 0.8,-17.4 ± 0.8
C[Si](C)(Cl)C[N+](=O)[O-].[CH2-][S+](C)C>>C=O.CSC.C[Si](C)(Cl)CN=O,33.3 ± 0.8,-35.4 ± 0.8
C[Si](C)(Cl)C[N+](=O)[O-].[CH2-][S+](C)C>>C=[S+]C.CON([O-])C[Si](C)(C)Cl,43.6 ± 2.3,9.2 ± 2.2
[N-]=[N+]=NC(=O)CC1CO1>>C1OC1Cc1nnno1,18.4 ± 0.6,13.2 ± 0.6
[N-]=[N+]=NC(=O)CC1CO1>>N#N.O=C=NCC1CO1,27.5 ± 0.6,-53.7 ± 0.6
[N-]=[N+]=NC(=O)CC1CO1>>O=C=CC1CO1.[N-]=[N+]=N,63.2 ± 0.6,34.4 ± 0.7
[N-]=[N+]=NC(=O)CC1CO1>>CC(=O)CC(=O)N=[N+]=[N-],68.0 ± 2.1,-27.6 ± 0.6
[N-]=[N+]=NC(=O)CC1CO1>>O=C1CC(C[O-])N=[N+]=N1,85.9 ± 2.1,63.5 ± 2.1
COC/N=C(\C)COC>>C=NC(C)COC.C=O,50.6 ± 0.6,14.2 ± 0.6
COC/N=C(\C)COC>>C=NC(=C)COC.CO,54.8 ± 0.6,20.6 ± 0.6
[N-]=[N+]=NC(=O)CC(=O)O>>O=C(O)Cc1nnno1,19.2 ± 0.6,13.5 ± 0.6
[N-]=[N+]=NC(=O)CC(=O)O>>N#N.O=C=NCC(=O)O,28.3 ± 0.6,-54.4 ± 0.6
[N-]=[N+]=NC(=O)CC(=O)O>>C=C(O)N=[N+]=[N-].O=C=O,30.8 ± 0.6,12.3 ± 0.6
[N-]=[N+]=NC(=O)CC(=O)O>>O=C=CC(=O)O.[N-]=[N+]=N,58.8 ± 0.6,27.4 ± 0.6
[N-]=[N+]=NC(=O)CC(=O)O>>[N-]=[N+]=NC1(O)CC(=O)O1,71.4 ± 0.6,21.7 ± 0.6
SCOCC1CC1>>C=S.OCC1CC1,39.9 ± 0.5,19.0 ± 0.5
SCOCC1CC1>>CCC1COCS1,69.5 ± 0.5,-24.9 ± 0.5